Calculated reaction path (electronic energies, gas phase; ±0.6 kcal/mol)

C=C=CO[C@@H]1N[C@@H]1S → C=C=COC(N)C=S

Reactant (Å):
C 2.237 1.116 -2.541
C 1.336 0.825 -1.639
C 0.387 0.522 -0.793
O 0.586 -0.382 0.233
C -0.190 -0.079 1.346
N -0.509 -1.231 2.148
C -1.592 -0.553 1.425
S -2.402 -1.430 0.105
H 2.890 1.970 -2.428
H 2.356 0.505 -3.425
H -0.616 0.922 -0.884
H 0.085 0.852 1.830
H -0.511 -1.014 3.137
H -2.296 0.049 1.985
H -1.273 -1.950 -0.391

Transition state (Å), 35.3 kcal/mol above it:
C 1.918 1.040 -2.844
C 1.190 0.911 -1.767
C 0.394 0.751 -0.744
O 0.730 -0.098 0.297
C -0.124 -0.028 1.369
N -0.505 -1.328 1.919
C -1.559 -0.415 1.302
S -2.089 -1.408 -0.069
H 2.678 1.805 -2.927
H 1.780 0.373 -3.686
H -0.567 1.240 -0.670
H 0.156 0.702 2.124
H -0.432 -1.463 2.921
H -2.248 0.084 1.970
H -0.839 -2.046 0.910

Product (Å), at -14.4 kcal/mol:
C 2.073 1.099 -2.610
C 1.208 0.889 -1.651
C 0.304 0.699 -0.725
O 0.322 -0.405 0.094
C -0.512 -0.300 1.235
N -0.184 -1.306 2.193
C -1.987 -0.440 0.926
S -2.621 -0.883 -0.485
H 2.982 1.657 -2.433
H 1.907 0.713 -3.608
H -0.506 1.402 -0.580
H -0.358 0.682 1.698
H 0.783 -1.219 2.476
H -2.618 -0.243 1.790
H -0.310 -2.224 1.784

Bond lengths, start to saddle to product (Å; atoms in order): N6–C7 1.47, 1.52, 2.37; S8–H15 1.34, 1.71, 3.50; N6–H15 2.75, 1.28, 1.01


C=C(CS)C1OS1 → C=C(CS)C(=O)S

Reactant (Å):
C 1.468 -0.386 -0.760
C 0.348 -0.195 -0.058
C -0.070 1.139 0.469
S -1.312 1.942 -0.592
C -0.544 -1.346 0.207
O -1.870 -1.079 0.546
S -0.997 -1.735 1.892
H 2.155 0.427 -0.949
H 1.720 -1.359 -1.158
H -0.554 1.035 1.439
H 0.788 1.795 0.583
H -0.494 2.148 -1.630
H -0.405 -2.221 -0.422

Transition state (Å), 44.5 kcal/mol above it:
C 1.719 0.416 -0.439
C 0.458 0.123 -0.129
C -0.540 1.164 0.281
S -1.413 0.794 1.838
C -0.017 -1.313 -0.166
O 0.921 -2.258 -0.451
S -1.323 -1.512 -1.392
H 2.407 -0.357 -0.750
H 2.078 1.434 -0.379
H -0.033 2.112 0.442
H -1.296 1.315 -0.489
H -2.370 0.033 1.295
H -0.479 -1.570 0.803

Product (Å), at -37.8 kcal/mol:
C 1.865 0.314 -0.229
C 0.542 0.167 -0.127
C -0.385 1.304 0.175
S -0.990 1.323 1.894
C -0.008 -1.209 -0.336
O 0.663 -2.208 -0.335
S -1.776 -1.266 -0.637
H 2.493 -0.539 -0.435
H 2.329 1.283 -0.104
H 0.148 2.245 0.062
H -1.238 1.329 -0.502
H -1.761 0.234 1.793
H -1.772 -2.598 -0.756

Bond lengths, start to saddle to product (Å; atoms in order): C5–H13 1.09, 1.10, 2.28; O6–S7 1.73, 2.54, 2.63; S7–H13 2.44, 2.35, 1.34